Lowest calculated barriers found (gas phase, no zero-point energy; relative to separate molecules; products apart, ions in contact; closed-shell steps only)

CC1C/C1=N/O.OC#CNO
  C[C@@H]1C[C@]12N(O)[C@@]2(O)[C]NO   activation energy 11.3 ± 0.8 kcal/mol, ΔE -17.7 ± 0.8 kcal/mol  ([2+1] cycloaddition)
  C[C@@H]1C[C@@]12N(O)[C@@]2(O)[C]NO   activation energy 14.9 ± 0.8 kcal/mol, ΔE -17.9 ± 0.8 kcal/mol  ([2+1] cycloaddition)

---

COC(CCC#N)OC
  COC.N#CCCC=O   activation energy 75.9 ± 0.6 kcal/mol, ΔE 12.8 ± 0.6 kcal/mol
  C=C(OC)OC.C=C=N   activation energy 82.9 ± 0.6 kcal/mol, ΔE 48.7 ± 0.6 kcal/mol
  C.COC(=O)CCC#N   activation energy 87.6 ± 2.1 kcal/mol, ΔE -19.3 ± 0.6 kcal/mol  (loss of methane)
  COC(CC=C=N)OC   activation energy 93.0 ± 0.6 kcal/mol, ΔE 27.7 ± 0.6 kcal/mol
  COC(OC)C1CC1=N   activation energy 115.1 ± 0.6 kcal/mol, ΔE 39.7 ± 0.6 kcal/mol

---

CCC(O)(Cl)/N=C/C=O
  CCC(=O)/N=C/C=O.Cl   activation energy 30.3 ± 0.6 kcal/mol, ΔE 4.1 ± 0.6 kcal/mol  (loss of hydrogen chloride)
  CCC(=O)Cl.N=CC=O   activation energy 43.1 ± 0.6 kcal/mol, ΔE 5.9 ± 0.6 kcal/mol
  CC/C(O)=N\C=C=O.Cl   activation energy 53.1 ± 0.6 kcal/mol, ΔE 11.8 ± 0.7 kcal/mol  (loss of hydrogen chloride)
  C=C.O=CC/N=C(\O)Cl   activation energy 58.6 ± 0.6 kcal/mol, ΔE 25.7 ± 0.6 kcal/mol  (loss of ethylene)
  [C-]#[O+].[CH]NC(O)(Cl)CC   activation energy 62.6 ± 0.7 kcal/mol, ΔE 32.5 ± 0.6 kcal/mol  (loss of carbon monoxide)
  CCC(O)(Cl)N=C=CO   activation energy 72.5 ± 0.7 kcal/mol, ΔE 22.4 ± 0.6 kcal/mol  ([1,3] hydrogen shift)

---

CC(O)/N=C/CCl
  CC=O.N=CCCl   activation energy 47.6 ± 0.5 kcal/mol, ΔE 14.0 ± 0.5 kcal/mol  (loss of acetaldehyde)
  C=C/N=C(/C)O.Cl   activation energy 65.4 ± 0.5 kcal/mol, ΔE 4.1 ± 0.5 kcal/mol  (loss of hydrogen chloride)
  CC(O)N/C=C/Cl   activation energy 65.4 ± 0.5 kcal/mol, ΔE 2.8 ± 0.5 kcal/mol  ([1,3] hydrogen shift)
  C=C/N=C/CCl.O   activation energy 66.2 ± 0.5 kcal/mol, ΔE 15.5 ± 0.5 kcal/mol  (loss of water)
  C/C=N/C=C/Cl.O   activation energy 73.4 ± 0.5 kcal/mol, ΔE 13.2 ± 0.5 kcal/mol  (loss of water)
  C/C=N/C=C\Cl.O   activation energy 74.5 ± 0.5 kcal/mol, ΔE 14.1 ± 0.5 kcal/mol  (loss of water)
  C.O=C/N=C/CCl   activation energy 87.6 ± 0.5 kcal/mol, ΔE 9.6 ± 0.5 kcal/mol  (loss of methane)

---

C=C(CC)CP(C)S
  C=C(C)CC.CP=S   activation energy 22.5 ± 0.6 kcal/mol, ΔE 18.9 ± 0.6 kcal/mol
  C=C(C)CC.C=PS   activation energy 47.1 ± 0.6 kcal/mol, ΔE 27.5 ± 0.6 kcal/mol
  CCC1CSP(C)C1   activation energy 58.5 ± 0.6 kcal/mol, ΔE -16.0 ± 0.6 kcal/mol
  C=C(/C=P/C)CC.S   activation energy 69.9 ± 0.6 kcal/mol, ΔE 33.7 ± 0.6 kcal/mol  (loss of hydrogen sulfide)

---

C=CNC(C)=S.N=CCl
  C#N.C/C=[NH+]\C(C)=S.[Cl-]   activation energy 30.8 ± 0.7 kcal/mol, ΔE 0.7 ± 0.6 kcal/mol  (loss of chloride)
  CC(=S)/N=C/CC(N)Cl   activation energy 31.1 ± 0.6 kcal/mol, ΔE -16.5 ± 0.6 kcal/mol  (addition)
  C=CN(C(C)=S)C(N)Cl   activation energy 35.3 ± 0.7 kcal/mol, ΔE -11.8 ± 0.6 kcal/mol  (addition)
  C=C/N=C(/C)SC(N)Cl   activation energy 36.6 ± 0.6 kcal/mol, ΔE -4.2 ± 0.6 kcal/mol  (addition)
  CC(=S)/N=C\CC(N)Cl   activation energy 41.4 ± 0.6 kcal/mol, ΔE -15.1 ± 0.6 kcal/mol  (addition)